Easiest reactions found, calculated (gas phase, no zero-point energy; relative to separate molecules; products apart, ions in contact; closed-shell steps only; machine-learned potential)

# CC(=O)NS(C)=O.c1ccoc1
- C/C([O-])=N/[S+](C)OC1CC=CO1: ΔE 40 ± 4 kJ/mol, activation energy 182 ± 4 kJ/mol
- CS(=O)NC(=O)CC1C=CCO1: ΔE -22 ± 4 kJ/mol, activation energy 252 ± 4 kJ/mol


# CC(=O)NCCO.NN
- CC(O)(NN)NCCO: ΔE 23 ± 3 kJ/mol, activation energy 168 ± 3 kJ/mol


# CC(N)=O.NN
- CC(N)(O)NN: ΔE -2 ± 2 kJ/mol, activation energy 148 ± 2 kJ/mol
- CC(=O)NN.N: ΔE -28 ± 2 kJ/mol, activation energy 208 ± 2 kJ/mol


# CC(=O)NC#N.NN
- C/C([O-])=N/C#N.N[NH3+]: ΔE -38 ± 2 kJ/mol, activation energy 39 ± 2 kJ/mol


# C=CCNC(C)=O.NN
- C=CCNC(C)(O)NN: ΔE 5 ± 3 kJ/mol, activation energy 160 ± 3 kJ/mol
- C=CCN.CC(=O)NN: ΔE -6 ± 3 kJ/mol, activation energy 187 ± 3 kJ/mol
- CC(=O)NCC(C)NN: ΔE -109 ± 3 kJ/mol, activation energy 196 ± 3 kJ/mol
- CC(=O)NCCCNN: ΔE -85 ± 3 kJ/mol, activation energy 318 ± 3 kJ/mol


# NCCC(N)=O.NN
- N=C(O)CCN.NN: ΔE 55 ± 2 kJ/mol, activation energy 95 ± 2 kJ/mol
- CCN.NNC(N)=O: ΔE -30 ± 2 kJ/mol, activation energy 308 ± 2 kJ/mol
- NCCC(N)(N)ON: ΔE 71 ± 2 kJ/mol, activation energy 360 ± 9 kJ/mol


# C#CCC(N)=O.NN
- C#CCC(N)(O)NN: ΔE 3 ± 2 kJ/mol, activation energy 148 ± 2 kJ/mol
- C=C(CC(N)=O)NN: ΔE -159 ± 2 kJ/mol, activation energy 259 ± 3 kJ/mol


# CONC(C)=O.NN
- CONC(C)(O)NN: ΔE -30 ± 2 kJ/mol, activation energy 133 ± 2 kJ/mol